[1,5] hydrogen shift: 6 computed examples (gas phase, electronic energies; closed-shell steps only; from a machine-learned potential, ±3 kJ/mol)

(barrier, reaction energy; kJ/mol)
N/C(=N\C(=O)C1=C(Cl)[SiH2]1)NF>>N=C(/N=C(\O)C1=C(Cl)[SiH2]1)NF  34  -3
C=C=C1[SiH2]CSC1=S>>C#CC1=C(S)SC[SiH2]1  133  +21
CC1=C(N)C=C(ON)C1>>CC1=CC(ON)C=C1N  154  +16
C/C=C(\C=O)ON(C#N)CF>>C=C/C(=C\O)ON(C#N)CF  159  +51
CC1=C(O)C/C1=N/S>>CC1=C(NS)CC1=O  349  -37
CP(C)C(O)/C=C/C(=O)O>>CP(C)/C(O)=C/C=C(O)O  401  +75